Lowest calculated barriers found (gas phase, electronic energies; products apart; ±1.8 kJ/mol)

CCS/N=C/N

| product | barrier (kJ/mol) | reaction energy (kJ/mol) | kind |
|---|---|---|---|
| CCSNC=N | 196 | 9 | [1,3] hydrogen shift |
| CC=S.N=CN | 258 | 54 |  |